[3+2] cycloaddition, calculated (gas phase, no zero-point energy; relative to separate molecules; machine-learned potential)

barrier, reaction energy in kcal/mol
COC(=O)c1ccccc1.[N-]=[N+]=N → COC(=O)C1=CC=C[C@@H]2NN=N[C@H]12: 35.9 ± 0.9, +9.3 ± 0.9
C#[N+][O-].CCc1ccccc1 → CCC1=C[C@@H]2ON=C[C@@H]2C=C1: 21.5 ± 0.8, -11.6 ± 0.8
C=[O+][O-].Oc1ccccc1 → OC1=CC=C[C@@H]2COO[C@H]12: 6.7 ± 0.5, -33.6 ± 0.4
COCc1ccccc1.[N-]=[N+]=N → COC[C@@]12C=CC=C[C@@H]1NN=N2: 37.5 ± 0.9, +7.7 ± 0.9
O=[O+][O-].c1ccc(-c2ccccc2)cc1 → C1=C[C@@H]2OOO[C@@H]2C=C1c1ccccc1: 12.7 ± 0.6, -21.8 ± 0.7
O=[N+]([O-])O.c1ccc(-c2ccco2)cc1 → ON1O[C@@H]2C=CO[C@]2(c2ccccc2)O1: 38.8 ± 1.1, +6.2 ± 1.1